Calculated reactions, lowest barriers found (electronic energies, gas phase; reactants and products apart; closed-shell steps only; from a machine-learned potential, ±0.8 kcal/mol)

reaction, reaction energy, barrier (kcal/mol)
CCSSC#N.CP1C(=O)C1S >> CCSSC(=N)SC1C(=O)P1C  -18  42
CN[C@H](NOC)[C@H]1CCB1C >> C[NH2+][B-]1(C)CCC1/C=N/OC  -24  53
CN[C@H](NOC)[C@H]1CCB1C >> CB1CCC1.CN/C=N/OC  7  67
BCO/C(C#CCC)=C/CC >> BCOC(=C=CCC)/C=C\C  3  52
CC1=C=CO[C@H](C)[C@@H]1C >> C#C/C(C)=C/C.CC=O  1  36
CC1=C=CO[C@H](C)[C@@H]1C >> C=CC(C)C(C)=C=CO  -10  57
CC1=C=CO[C@H](C)[C@@H]1C >> C=CC(C)/C(C)=C\C=O  -32  79